Computed activation energies (electronic energies, gas phase; relative to separate molecules; ±0.8 kcal/mol)

CO[CH:1]1C(=O)[O:2]1.S[C@@:3]12SC[C@@H]1[O:4]2>>CO[C@@H:1](C([O-])=[O:2])[O:4][C@H]1CS[C:3]1=[SH+]
broken C1-O2, C3-O4; formed C1-O4
activation energy 11.8 kcal/mol